CP(C)C1C=CCC1 with 10 partners: lowest computed barriers found (gas phase, no zero-point energy; relative to separate molecules; closed-shell steps only; from a machine-learned potential, ±0.03 eV)

| partner | products | barrier (eV) | reaction energy (eV) |
|---|---|---|---|
| hydroxyborane | CP(C)[C@H]1CCC[C@H]1BO | 0.55 | -1.29 |
| diazomethane | CP(C)[C@H]1CC[C@H]2N=NC[C@H]21 | 0.63 | -1.67 |
| 1,3-butadiene | CP(C)[C@H]1CC[C@@H]2CC=CC[C@@H]21 | 1.13 | -1.77 |
| acetic acid | CC(=O)O[C@H]1CCC[C@@H]1P(C)C | 1.41 | -0.65 |
| methanethiol | CS[C@H]1CCC[C@@H]1P(C)C | 1.84 | -0.99 |
| methyl vinyl ether | COCC[C@H]1C=CC[C@@H]1P(C)C | 1.98 | -0.85 |
| hydrazine | CP(C)[C@H]1CC[C@H](NN)C1 | 2.33 | -0.83 |
| methylamine | CN[C@H]1CCC[C@@H]1P(C)C | 2.35 | -0.74 |
| water | CP(C)[C@H]1CCC[C@H]1O | 2.38 | -0.49 |
| methanol | CO[C@H]1CC[C@H](P(C)C)C1 | 2.47 | -0.70 |